Loss of chloromethane: 7 computed examples (electronic energies, gas phase; products apart; closed-shell steps only; ±1.8 kJ/mol)

(barrier, reaction energy; kJ/mol)
COC(F)Cl | CCl.O=CF | 294 | -9
CN(C)C(F)Cl | C/N=C/F.CCl | 328 | 62
CN(C)C(F)Cl | C/N=C\F.CCl | 329 | 59
CSC(F)Cl | CCl.FC=S | 359 | 72
CN(C=N)/C(Cl)=N/CF | CCl.N=CN=C=NCF | 366 | 97
C=C(OC)C(P)(CC)CCl | C=C(OC)C(=P)CC.CCl | 381 | 81
CCC(F)Cl | C=CF.CCl | 418 | 119